Easiest reactions found, calculated (electronic energies, gas phase; ±3 kJ/mol)

C=C(N/C=C\NC)/C(Br)=C/C
* C/C=C(\Br)[C@]1(C)N[C@H]1/C=N/C, Ea = 186 kJ/mol   ΔE 10 kJ/mol
* C/C=C(Br)/C(C)=N\C=C/NC, Ea = 245 kJ/mol   ΔE -29 kJ/mol  ([1,3] hydrogen shift)
* C/C=C(\Br)C1C[NH+](C)[CH-]C=N1, Ea = 301 kJ/mol   ΔE 101 kJ/mol